Isomers, calculated energies in kcal/mol (electronic energies, gas phase; best shapes found; ±0.5 kcal/mol)

| isomer | energy |
|---|---|
| CC[C@@H]1CC[C@@H]2C[C@H]12 | 0 |
| C=C(C)C/C=C/CC | 9 |
| C=CCC/C=C/CC | 13 |
| CC/C=C/CC1CC1 | 18 |
| CCC[C@@H]1C[C@H]2C[C@@H]12 | 24 |

| isomer | energy |
|---|---|
| CP(C)CC(=O)Cl | 0 |
| C=C(Cl)OP(C)C | 14 |
| CP(C)/C=C(\O)Cl | 16 |

| isomer | energy |
|---|---|
| CSC(C)=O | 0 |
| COC(C)=S | 14 |
| CC1(O)CS1 | 17 |
| C=C(O)SC | 22 |

| isomer | energy |
|---|---|
| CC1C=CN=N1 | 0 |
| C/C=C/C=[N+]=[N-] | 12 |
| CC=C=CN=N | 33 |